Computed reactions and their energies (electronic energies, gas phase; relative to the pair in contact; products in contact; machine-learned potential, ±0.6 kcal/mol)

reactant: C=CC[CH:1]=[O:2].c1cc[cH:4]c([O-:3])c1
product: C=CC[CH:1]([OH:2])[O:3]c1cccc[c-:4]1
bonds: broken C4–H5; formed C1–O3, O2–H5
reaction energy: 28.3 kcal/mol

reactant: C=C[CH2:1][CH:2]=[O:3].c1ccc([O-:4])cc1
product: C=C[CH-:1][CH:2]([OH:3])[O:4]c1ccccc1
bonds: broken C1–H5; formed C2–O4, O3–H5
reaction energy: 27.6 kcal/mol

reactant: C=CC[CH:1]=[O:2].[O-][c:3]1cc[cH:4]cc1
product: C=CC[C@H:1]1[O:2][C@@H:4]2C=C[C@@:3]1([O-])C=C2
bonds: formed C1–C3, O2–C4
reaction energy: 50.8 kcal/mol

reactant: C=[N+]([O-])[O-:3].C[C:1](=O)[C:2]#N
product: C=[N+]([O-])[O:3][C:1](C)=O.N#[C-:2]
bonds: broken C1–C2; formed C1–O3
reaction energy: 1.3 kcal/mol

reactant: C#CCO[S:1](=O)([O-])=[CH2:2].[FH:3]
product: C#CCO[S:1](=O)([O-])([CH3:2])[F:3]
bonds: broken H4–F3; formed S1–F3, C2–H4
reaction energy: 8.6 kcal/mol

reactant: C#CCO[S:1](=O)([O-])=[CH2:2].[FH:3]
product: C#CCO[S:1](=O)[O-].[CH3:2][F:3]
bonds: broken S1–C2, H4–F3; formed C2–H4, C2–F3
reaction energy: -7.8 kcal/mol

reactant: C#[C:3][CH2:1]OS(=C)([O-])=[O:2].[FH:4]
product: C#[C-:3].C=S(=O)(O[CH2:1][F:4])[OH:2]
bonds: broken C1–C3, H5–F4; formed C1–F4, O2–H5
reaction energy: 77.8 kcal/mol